Easiest reactions found, calculated (gas phase, electronic energies; reactants and products apart; closed-shell steps only; ±2 kJ/mol)

reaction, barrier, reaction energy (kJ/mol)
C=C/C(N)=C\C.CC1(N)CN1S -> C/C=C(/N)[C@@H](C)[C@@H]1N(S)[C@@]1(C)N | 254 | -107
CCC(C)(Cl)C(=O)Cl -> C/C=C(\C)C(=O)Cl.Cl | 240 | +58
CCC(C)(Cl)C(=O)Cl -> C=C(CC)C(=O)Cl.Cl | 242 | +65
CCC(C)(Cl)C(=O)Cl -> C=C(Cl)CC.Cl.[C-]#[O+] | 256 | +112
CCC(C)(Cl)C(=O)Cl -> C/C=C(/C)C(=O)Cl.Cl | 257 | +63
CCC(C)(Cl)C(=O)Cl -> C=C(Cl)CC.O[C]Cl | 355 | +313
CCC(C)(Cl)C(=O)Cl -> CCC(Cl)(Cl)C(C)=O | 396 | +27